Lowest calculated barriers found (gas phase, no zero-point energy; reactants and products apart; closed-shell steps only; machine-learned potential)

# C=C1OC12CN2.[C-]#[N+]/C=C/Br
1. C#[N+][CH-][C@@H](Br)N1C[C@@]12OC2=C; barrier 51.9 ± 0.8 kcal/mol; reaction energy 3.4 ± 0.8 kcal/mol  (addition)
2. C=C1OC12CN2C#[N+][CH-]CBr; barrier 59.9 ± 0.8 kcal/mol; reaction energy 1.2 ± 0.8 kcal/mol  (addition)

* * *

# CC(=S)/C(F)=C1\CSN1
1. C/C(S)=C(\F)C1=CSN1; barrier 22.9 ± 0.6 kcal/mol; reaction energy 5.5 ± 0.6 kcal/mol  ([1,5] hydrogen shift)
2. C=S.CC(=S)C(F)=C=N; barrier 78.3 ± 2.1 kcal/mol; reaction energy 28.9 ± 0.6 kcal/mol  (retro-[2+2] cycloaddition)

* * *

# CCCC(C)(S)COC
1. C=C(CCC)COC.S; barrier 68.9 ± 0.7 kcal/mol; reaction energy 22.4 ± 0.6 kcal/mol  (loss of hydrogen sulfide)
2. CCCC(C)=S.COC; barrier 80.2 ± 0.6 kcal/mol; reaction energy 21.8 ± 0.6 kcal/mol
3. C.CCCC(=S)COC; barrier 89.6 ± 2.1 kcal/mol; reaction energy 18.3 ± 0.6 kcal/mol  (loss of methane)
4. C=C.COCC(C)(C)S; barrier 96.1 ± 2.1 kcal/mol; reaction energy 24.7 ± 0.6 kcal/mol  (loss of ethylene)